Computed reactions, easiest found (gas phase, no zero-point energy; products apart; closed-shell steps only; machine-learned potential)

Reactant: ClC1=CNOC(Br)C1
Product: C=C(Cl)C=N.O=CBr
Barrier: 78 ± 2 kJ/mol
Reaction energy: -73 ± 2 kJ/mol

Reactant: ClC1=CNOC(Br)C1
Product: Br.ClC1=CNOC=C1
Barrier: 177 ± 2 kJ/mol
Reaction energy: 88 ± 2 kJ/mol

Reactant: C=C=C(Cl)/C=C(\N)C(C)CC
Product: C=C=C=CC(=N)C(C)CC.Cl
Barrier: 99 ± 3 kJ/mol
Reaction energy: 101 ± 3 kJ/mol

Reactant: C=C=C(Cl)/C=C(\N)C(C)CC
Product: C=C/C(Cl)=C\C(=N)C(C)CC
Barrier: 144 ± 3 kJ/mol
Reaction energy: -60 ± 3 kJ/mol

Reactant: C=C=C(Cl)/C=C(\N)C(C)CC
Product: CCC(C)c1cc(Cl)c(C)[nH]1
Barrier: 225 ± 3 kJ/mol
Reaction energy: -187 ± 3 kJ/mol

Reactant: C=C=C(Cl)/C=C(\N)C(C)CC
Product: C=C1N[C@H]([C@@H](C)CC)C=C1Cl
Barrier: 334 ± 3 kJ/mol
Reaction energy: -104 ± 3 kJ/mol

Reactant: C=C=C(Cl)/C=C(\N)C(C)CC
Product: C=C1CC[C@H](C)[C@H](N)C=C1Cl
Barrier: 355 ± 3 kJ/mol
Reaction energy: -90 ± 3 kJ/mol

Reactant: CC[C@]1(C)CCOC[C@@H]1C
Product: C=C(C)C(C)(CC)CCO
Barrier: 350 ± 2 kJ/mol
Reaction energy: 55 ± 2 kJ/mol

Reactant: CC[C@]1(C)CCOC[C@@H]1C
Product: CC[C@]1(C)CCC[C@H]1CO
Barrier: 453 ± 9 kJ/mol
Reaction energy: -10 ± 2 kJ/mol

Reactant: B[C@H]1C=C(C#N)C[C@@H]1ON
Product: B[C@H]1[C@@H]2NO[C@H]1C[C@@H]2C#N
Barrier: 227 ± 3 kJ/mol
Reaction energy: -28 ± 3 kJ/mol

Reactant: B[C@H]1C=C(C#N)C[C@@H]1ON
Product: [NH+]#CC12CC(ON)C3[BH-]1C32
Barrier: 386 ± 3 kJ/mol
Reaction energy: 153 ± 3 kJ/mol